Lowest calculated barriers found (gas phase, no zero-point energy; reactants and products apart; from a machine-learned potential)

product, reaction energy, barrier (kcal/mol)

**CC1=C=NC(C)(C)OC1N=N**
C/C(C#N)=C/N=N.CC(C)=O	-35.1 ± 0.8	11.5 ± 0.8
CC1=COC(C)(C)N=C1.N#N	-93.6 ± 0.8	15.0 ± 0.8
CC#CN=C(C)C.N=NC=O	+5.5 ± 0.8	25.6 ± 0.8
CC(C)=N[C]/C(C)=C\O.N#N	-58.1 ± 0.9	29.4 ± 0.8
CC1=C=NC(C)(C)O/C1=N/N	-10.4 ± 0.8	57.6 ± 0.8

* * *

**CC#CSCC.N=C1C=CN1**
CCSC1=C(C)NC2=CC1N2	+4.0 ± 0.8	42.1 ± 0.8

* * *

**O[SiH2]CCC(S)CF**
O[Si@H]1CC[C@H](CF)S1.[H][H]	-9.2 ± 0.6	42.4 ± 0.6
CCC(S)CF.O=[SiH2]	+44.6 ± 0.6	70.5 ± 0.6
O[SiH2]C/C=C/CF.S	+20.6 ± 0.6	75.4 ± 0.6
O[SiH2]CC/C=C\F.S	+22.1 ± 0.6	76.3 ± 0.6
O[SiH2]CC/C=C/F.S	+22.1 ± 0.6	77.1 ± 0.6
CF.O[SiH2]CCC=S	+26.1 ± 0.6	88.1 ± 0.6
O[SiH2]CC(CF)CS	+1.4 ± 0.6	91.5 ± 0.7

* * *

**O=C[C@@]12C[C@@H]1C2**
C1=C2CC2CO1	+23.5 ± 0.2	45.4 ± 0.2
C=CCC=C=O	-17.8 ± 0.2	49.0 ± 0.2
O/C=C1\C=CC1	-3.0 ± 0.2	65.7 ± 0.3
CC1CC1=C=O	-5.5 ± 0.2	71.6 ± 0.3